Addition: 25 computed examples (gas phase, no zero-point energy; relative to separate molecules; closed-shell steps only; machine-learned potential)

barrier in kcal/mol
O=C=CCCl.[SiH4] → O=CC([SiH3])CCl: 27.6 ± 0.4
CS(=O)(=O)CC=C=O.P → CS(=O)(O)(P)CC=C=O: 60.2 ± 0.6
COc1ccc(C(C)=C=O)cc1.[SiH4] → CO[C@H]1C=C[C@@]([SiH3])(C(C)=C=O)C=C1: 49.6 ± 0.9
C#CCC(C)=C=O.C=P → C=P/C=C\CC(C)=C=O: 50.6 ± 2.1
BO.CC(=C=O)C(F)F → C/C(=C\OBO)C(F)F: 15.8 ± 0.6
O/C=C\CS.SSC1=NNC1 → O=C[C@@H](CS)[C@]1(SS)CNN1: 24.7 ± 0.8
C#CCC=C=O.c1c[nH]cn1 → O=C=CC/C=C/C1C=NC=N1: 52.5 ± 0.8
COCC=C=O.F → COC/C=C(\O)F: 40.8 ± 0.5
CC(=O)NCC=C=O.O → CC(=O)NCC=C(O)O: 34.9 ± 0.6
CC(=C=O)B(O)O.[SiH4] → CC([SiH3])(C=O)B(O)O: 34.3 ± 0.6
NCCC=C=O.c1cc[nH]c1 → NCC/C=C(\O)C1C=CN=C1: 44.6 ± 0.8
BO.CC=C=O → BO/C(O)=C/C: 38.7 ± 0.4
COc1ccc(CC=C=O)cc1.NN → COc1ccc(C/C=C(/O)NN)cc1: 23.6 ± 1.0
O=C=CC[SiH3].P → O/C(P)=C\C[SiH3]: 35.5 ± 0.4
C=NP(C)CO.N=C(Cl)CS → CN(N/C(Cl)=C/S)P(C)CO: 44.7 ± 0.8
C1=CCC=C1.CC([SiH3])=C=O → C/C([SiH3])=C/OC1C=CC=C1: 52.8 ± 0.7
C1=CCC=C1.N#CCCC=C=O → N=C(CCC=C=O)C1C=C=CC1: 93.9 ± 0.9
C/N=C1\CC=N1.C=C1CC(O)N1 → C=N[C@@]1([C@@]2(C)C[C@H](O)N2)CC=N1: 38.5 ± 0.8
C=CN(C)C.CSC(C)=C=O → CSC(=C=O)CC(C)N(C)C: 68.6 ± 0.8
COCC(C)=C=O.Cl → COC/C(C)=C(/O)Cl: 37.0 ± 0.6
CC=C=O.CO → CCC(=O)OC: 34.5 ± 0.2
C=P.CCCC=C=O → CCCC#COCP: 40.6 ± 0.6
C=CCC(C)=C=O.NO → C=CCC(C)C(=O)ON: 41.7 ± 0.6
CC(=O)NCC=C=O.NN → CC(O)(NN)NCC=C=O: 39.0 ± 0.7
N#CC(N)Br.N/C(F)=C(/N)S → N=C([C@@H](N)Br)[C@](N)(F)C(N)=S: 18.1 ± 0.8